Calculated reactions (gas phase, no zero-point energy; relative to separate molecules; closed-shell steps only; machine-learned potential)

{"reactant": "C1=C[C@@H]2CC[C@H]1O2", "reactions_kcal_mol": [{"product": "C=C.c1ccoc1", "barrier": 37.5, "error": 0.3, "type": "retro-[4+2] cycloaddition"}, {"product": "C1=C[C@H]2O[C@H]2CC1", "barrier": 57.3, "error": 2.0, "type": "[1,3] shift of a group"}, {"product": "O=CC1C=CCC1", "barrier": 68.7, "error": 0.3}, {"product": "C=CC1CC=CO1", "barrier": 74.4, "error": 0.3}]}
{"reactant": "CCCC1=NN(C)CC(=O)C1", "reactions_kcal_mol": [{"product": "C=N/N=C(/CCC)CC(=C)O", "barrier": 60.4, "error": 0.8}, {"product": "C=NCC(=O)CC(=N)CCC", "barrier": 75.3, "error": 0.8}, {"product": "CCCC(=C/C(C)=O)/N=N/C", "barrier": 100.8, "error": 0.9}]}
{"reactant": "CCC[C@H](N)[C@](C)(O)PC", "reactions_kcal_mol": [{"product": "CCCC(N)C(C)=O.CP", "barrier": 77.3, "error": 0.7}, {"product": "C.CCCC(N)/C(O)=P/C", "barrier": 93.4, "error": 0.7, "type": "loss of methane"}]}
{"reactant": "C=C(C#CN=C=C(C)N)N=N", "reactions_kcal_mol": [{"product": "C=C=C=CN=C=C(C)N.N#N", "barrier": 16.0, "error": 0.8, "type": "loss of nitrogen"}]}
{"reactant": "COC(C)(C[SiH3])C(C)=S", "reactions_kcal_mol": [{"product": "CO[C@]1(C)C[SiH2]S[C@H]1C", "barrier": 37.7, "error": 0.6}, {"product": "C=[SiH2].CO/C(C)=C(/C)S", "barrier": 58.7, "error": 0.6}, {"product": "C=C(C[SiH3])C(C)=S.CO", "barrier": 63.5, "error": 0.6, "type": "loss of methanol"}, {"product": "CC(=S)/C(C)=C\\[SiH3].CO", "barrier": 66.4, "error": 0.6, "type": "loss of methanol"}]}
{"reactant": "CS/[N+](C)=P(=C/[O-])\\SN", "reactions_kcal_mol": [{"product": "C/[NH+]=P(=C/[O-])\\SN.C=S", "barrier": 58.8, "error": 0.6}]}
{"reactant": "C=CC1(C)NC(C)=NO1", "reactions_kcal_mol": [{"product": "C=CC(=C)N/C(C)=N\\O", "barrier": 41.6, "error": 0.6}, {"product": "C=C/C(C)=[NH+]/C(C)=N\\[O-]", "barrier": 47.9, "error": 0.7, "type": "ring opening"}, {"product": "C=C/C(C)=N/C(C)=N\\O", "barrier": 49.4, "error": 0.6}, {"product": "CC1=CCC(C)(N=O)N1", "barrier": 50.7, "error": 0.6, "type": "[3,3] sigmatropic shift"}, {"product": "CC1=NC2(C)CCN1O2", "barrier": 63.1, "error": 0.6}, {"product": "C=CC(C)/N=C(/C)N=O", "barrier": 91.4, "error": 0.8}]}
{"reactant": "BrC1=C2[CH-][NH+]12", "reactions_kcal_mol": [{"product": "N=CC#CBr", "barrier": 6.7, "error": 0.3}, {"product": "C#CC(=N)Br", "barrier": 13.8, "error": 0.4}]}
{"reactant": "BrOC1=C2CC21.O=C1CNC1=S", "reactions_kcal_mol": [{"product": "Br/[O+]=C1/[C@@H]2C[C@H]12.O=C1CN=C1[S-]", "barrier": -3.0, "error": 0.8, "type": "hydrogen transfer between molecules"}, {"product": "O=C1CN(C2CC=C2OBr)C1=S", "barrier": 8.4, "error": 0.8}]}
{"reactant": "BrCOCC1=CN1", "reactions_kcal_mol": [{"product": "Br.C=C1C=N1.C=O", "barrier": 35.7, "error": 0.8}, {"product": "C=C1NC1Br.C=O", "barrier": 37.0, "error": 0.6, "type": "loss of formaldehyde"}, {"product": "C=C1CN1.O=CBr", "barrier": 40.8, "error": 0.5}, {"product": "C=C1C=N1.OCBr", "barrier": 51.8, "error": 0.6}]}
{"reactant": "C=C1C(=O)CCSC1(C)O", "reactions_kcal_mol": [{"product": "C=C(C(C)=O)C(=O)CCS", "barrier": 44.8, "error": 0.7}, {"product": "C/C(O)=C(/C)C(=O)CC=S", "barrier": 52.1, "error": 0.7}, {"product": "C/C(O)=C(\\C)C(=O)CC=S", "barrier": 55.3, "error": 0.7}, {"product": "C=C(O)C(=C)C(=O)CCS", "barrier": 59.7, "error": 2.1}, {"product": "C=C1SCCC(=O)C1=C.O", "barrier": 66.6, "error": 0.7, "type": "loss of water"}, {"product": "C=C1C(O)=CCSC1(C)O", "barrier": 67.4, "error": 0.7, "type": "[1,3] hydrogen shift"}, {"product": "C=CC(=O)C(=C)C(C)(O)S", "barrier": 69.4, "error": 0.7}, {"product": "C=CC(=O)CCSC(C)=O", "barrier": 82.5, "error": 0.7}, {"product": "C.C=C1C(=O)CCSC1=O", "barrier": 86.9, "error": 0.7, "type": "loss of methane"}]}
{"reactant": "C#CC(=C)C(S)C=N", "reactions_kcal_mol": [{"product": "C=C=C=C.N=CC=S", "barrier": 51.4, "error": 0.6}, {"product": "S[C@H]1C2=C=C[C@H]1NC2", "barrier": 67.0, "error": 0.6}, {"product": "CC1=C=CSC1C=N", "barrier": 72.3, "error": 0.6}]}